Computed activation energies (electronic energies, gas phase; relative to separate molecules; closed-shell steps only; from a machine-learned potential)

reaction, barrier (kJ/mol)
C/C=C/C1C=CO1 -> C/C=C/C=C/C=O | 81 ± 1
C/C=C/C1C=CO1 -> C#C.C/C=C/C=O | 258 ± 8
C/C=C/C1C=CO1 -> C=C[C@H]1[C@H]2CO[C@@H]12 | 311 ± 1
N#C/C(=N/[S-])NC=[NH2+] -> N#CC(=N/S)/N=C/N | 2 ± 2
N#C/C(=N/[S-])NC=[NH2+] -> N#CC#[N+][S-].N=CN | 86 ± 2
C=CCC(C)NCOC -> CO[C@H]1N[C@@H](C)C[C@H]1C | 269 ± 9
C=CCC(C)NCOC -> C=CCC=C.COCN | 310 ± 3
C=CCC(C)NCOC -> COCNC(C)C1CC1 | 331 ± 9
C=CCC(C)NCOC -> C.C=CC/C=N/COC | 358 ± 9
C=CCC(C)NCOC -> C.C=CCC(C)NC=O | 366 ± 9
C=CCC(C)NCOC -> COCN1CCCC1C | 397 ± 3
C=CCC(C)NCOC -> CO[C@H]1CCC[C@@H](C)N1 | 438 ± 4
CC[SiH2]CC1=CCC1C -> C=C/C(=C\C)C[SiH2]CC | 174 ± 3
CC[SiH2]CC1=CCC1C -> CC[Si@H]1C[C@@]12CC[C@@H]2C | 246 ± 3
CC[SiH2]CC1=CCC1C -> C=C1C=CC1C.CC[SiH3] | 328 ± 3
CC[SiH2]CC1=CCC1C -> CCCC=C=C[SiH2]CC | 406 ± 3
C/C=N/SSC1=CSC1N -> C/C=N/SS/C(C=S)=C\N | 24 ± 3
C/C=N/SSC1=CSC1N -> C/C=N/SS/C(C=S)=C/N | 67 ± 3
C/C=N/SSC1=CSC1N -> C[C@H](N=S)[C@@H]1S[C@@H](N)C1=S | 119 ± 3
C/C=N/SSC1=CSC1N -> C[C@H]1NSSC2=CS[C@H]2N1 | 188 ± 3
C/C=N/SSC1=CSC1N -> C/C=N/SSC(C=N)C=S | 199 ± 3
C/C=N/SSC1=CSC1N -> CCN1SSC2=C(N)SC21 | 229 ± 3
C=C=C(C)C(N)CCC -> CC#CC.CCCC=N | 222 ± 3
C=C=C(C)C(N)CCC -> C=C=CC.CCCC=N | 305 ± 3
C=C=C(C)C(N)CCC -> C=C(CCC)/C(C)=C/N | 329 ± 3
CC/C=[BH-]/C#[O+].N=c1ccos1 -> CC/C=[BH-]/C(O)=N\c1cco[s+]1 | 144 ± 4
CC/C=[BH-]/C#[O+].N=c1ccos1 -> CC/C=B/C#[O+].N/C([S-])=C/C=O | 199 ± 9
CC/C=[BH-]/C#[O+].N=c1ccos1 -> CC/C=[B-](/C#[O+])NC1=CCOS1 | 264 ± 4
C/[O+]=C1/COCO1 -> C[O+]1COCC1=O | 231 ± 1
C/[O+]=C1/COCO1 -> COc1coc[o+]1.[H][H] | 280 ± 1
C/[O+]=C1/COCO1 -> C#[O+].C=C(O)OC | 283 ± 1
C/[O+]=C1/COCO1 -> CO[C-]1C[OH+]C=[O+]1 | 373 ± 1
C/[O+]=C1/COCO1 -> C/[O+]=C1/C[OH+][CH-]O1 | 373 ± 1